[1,3] shift of a group: 5 computed examples (electronic energies, gas phase; closed-shell steps only)

(barrier, reaction energy; eV)
- O=C1[C@H]2N=C[C@@]12F → O=C1C2C(F)=CN12: 0.78 ± 0.02, -0.23 ± 0.02
- C[C@H]1CO[SiH2][C@]1(Cl)C=O → CC1CO[SiH2]OC=C1Cl: 1.02 ± 0.03, -0.87 ± 0.03
- C[SiH](F)C(=C=S)CS → C=C(C(=S)S)[SiH](C)F: 1.81 ± 0.03, -0.25 ± 0.02
- C=NC1=CN(O)COBO1 → C=NC1(O)C=NCOBO1: 1.89 ± 0.09, -1.54 ± 0.03
- BCC(=C)OC=C → BCC(=O)CC=C: 2.94 ± 0.02, -1.06 ± 0.02